Calculated relative energies of isomers, kcal/mol (electronic energies, gas phase; best shapes found)

isomer,energy
Cc1oc(=O)oc1P,0.0
C=C1OC(=O)OC1P,8.1 ± 0.6
C[C@]12OC(=O)O[C@H]1P2,9.1 ± 0.6
CC1OC(=O)OC=P1,11.7 ± 0.6

---

isomer,energy
C=CC(Cl)CCl,0.0
ClC/C=C/CCl,0.1 ± 0.4
Cl/C=C/CCCl,0.3 ± 0.4
ClC[C@H]1C[C@@H]1Cl,7.3 ± 0.4

---

isomer,energy
B1NCCO1,0.0
BOCC=N,46.7 ± 0.4
NC1BOC1,47.1 ± 0.4
BO/C=C/N,48.7 ± 0.4

---

isomer,energy
CB1C[C@H]2C[C@@H]1N2,0.0
C[B-]12CC=[NH+]C1C2,3.2 ± 0.5
CBCC1CC=N1,10.2 ± 0.5
C[B-]1=C[C@H]2C[C@@H]1[NH2+]2,29.4 ± 0.5

---

isomer,energy
CC1=C[C@](Cl)(CF)[C@@H]2C[C@H]12,0.0
C[C@]12C=C[C@@](Cl)(CF)[C@H]1C2,1.7 ± 0.7
CC1=C[C@H]2C[C@@H]1[C@]2(Cl)CF,21.0 ± 0.7

---

isomer,energy
CC1=C(Cl)N=CC(C)(C)C1,0.0
CC1=C(Cl)N[C@H]2C[C@@]2(C)C1,11.4 ± 0.7
C[C@@]12C[C@@H]1N1[C@@H](Cl)[C@]1(C)C2,32.1 ± 0.7